Computed reactions, easiest found (gas phase, electronic energies; reactants and products apart; closed-shell steps only; from a machine-learned potential)

reactant: C=CC(=O)NOCS
product: C=C/C(O)=N\OCS
barrier: 42.8 ± 0.6 kcal/mol
reaction energy: 2.3 ± 0.6 kcal/mol

reactant: C=CC(=O)NOCS
product: C=CC(=O)NO.C=S
barrier: 47.1 ± 0.6 kcal/mol
reaction energy: 17.2 ± 0.6 kcal/mol

reactant: C=CC(=O)NOCS
product: C=CC(=N)O.O=CS
barrier: 48.6 ± 0.6 kcal/mol
reaction energy: -28.3 ± 0.6 kcal/mol

reactant: C=CC(=O)NOCS
product: C=C=C(O)NOCS
barrier: 70.6 ± 0.6 kcal/mol
reaction energy: 36.4 ± 0.6 kcal/mol

reactant: C=NSCOC.FC(=S)C[SiH3]
product: COCSNCS/C(F)=C/[SiH3]
barrier: 19.6 ± 0.8 kcal/mol
reaction energy: -9.9 ± 0.8 kcal/mol

reactant: C=NSCOC.FC(=S)C[SiH3]
product: COCSN(CF)C(=S)C[SiH3]
barrier: 38.3 ± 0.8 kcal/mol
reaction energy: -24.8 ± 0.8 kcal/mol

reactant: C=NSCOC.FC(=S)C[SiH3]
product: C=N[SiH2]CC(F)=S.COCS
barrier: 50.4 ± 0.9 kcal/mol
reaction energy: -24.0 ± 0.8 kcal/mol

reactant: C/C=C(\C(N)=O)C(S)S
product: C/C=C(/C=S)C(N)=O.S
barrier: 44.0 ± 0.6 kcal/mol
reaction energy: 12.6 ± 0.6 kcal/mol

reactant: C/C=C(\C(N)=O)C(S)S
product: C/C=C/C(S)S.N=C=O
barrier: 75.3 ± 0.6 kcal/mol
reaction energy: 15.7 ± 0.6 kcal/mol

reactant: CO[C@@](O)(S)[C@@H](C)N
product: COC(=S)C(C)N.O
barrier: 33.6 ± 0.6 kcal/mol
reaction energy: 3.8 ± 0.6 kcal/mol

reactant: CO[C@@](O)(S)[C@@H](C)N
product: COC(=O)C(C)N.S
barrier: 36.8 ± 0.6 kcal/mol
reaction energy: -3.6 ± 0.6 kcal/mol

reactant: CO[C@@](O)(S)[C@@H](C)N
product: CC(N)C(O)=S.CO
barrier: 39.0 ± 0.6 kcal/mol
reaction energy: 8.6 ± 0.6 kcal/mol

reactant: CO[C@@](O)(S)[C@@H](C)N
product: CC(N)C(=O)S.CO
barrier: 46.2 ± 0.6 kcal/mol
reaction energy: 6.6 ± 0.6 kcal/mol

reactant: CO[C@@](O)(S)[C@@H](C)N
product: CC(N)C(=O)O.CS
barrier: 73.2 ± 0.6 kcal/mol
reaction energy: -10.3 ± 0.6 kcal/mol

reactant: CC12CN3C[S+]1[BH-]32
product: C=[N+]1CC2(C)S[BH-]12
barrier: 7.9 ± 0.5 kcal/mol
reaction energy: -11.8 ± 0.5 kcal/mol

reactant: CC12CN3C[S+]1[BH-]32
product: C=NBCC(C)=S
barrier: 16.5 ± 0.5 kcal/mol
reaction energy: -23.1 ± 0.5 kcal/mol

reactant: CC12CN3C[S+]1[BH-]32
product: BN1C=C(C)SC1
barrier: 36.7 ± 0.5 kcal/mol
reaction energy: -32.3 ± 0.5 kcal/mol

reactant: C#CCC(=C)O.NOC(P)Br
product: C#CC[C@@H](O)CNO[C@@H](P)Br
barrier: 65.8 ± 0.8 kcal/mol
reaction energy: -16.1 ± 0.8 kcal/mol

reactant: CN(N)C(=O)C=S
product: CN1NC(S)C1=O
barrier: 34.0 ± 0.5 kcal/mol
reaction energy: 2.0 ± 0.5 kcal/mol

reactant: CN(N)C(=O)C=S
product: CN(N)C(O)=C=S
barrier: 58.4 ± 2.1 kcal/mol
reaction energy: 29.5 ± 0.5 kcal/mol

reactant: C=C(C)C(C)(F)OCN
product: C=C(C)C(C)(O)F.C=N
barrier: 50.1 ± 0.7 kcal/mol
reaction energy: 17.9 ± 0.6 kcal/mol

reactant: C=C(C)C(C)(F)OCN
product: C=C(C)C(=C)OCN.F
barrier: 51.2 ± 0.6 kcal/mol
reaction energy: 17.5 ± 0.6 kcal/mol

reactant: C=C(C)C(C)(F)OCN
product: CC(C)=C(C)F.NC=O
barrier: 52.5 ± 0.6 kcal/mol
reaction energy: -2.7 ± 0.6 kcal/mol

reactant: C=C(C)C(C)(F)OCN
product: C/C(CF)=C(/C)OCN
barrier: 58.5 ± 0.6 kcal/mol
reaction energy: 11.2 ± 0.6 kcal/mol

reactant: C=C(C)C(C)(F)OCN
product: CC1(C)NCOC1(C)F
barrier: 61.7 ± 0.7 kcal/mol
reaction energy: -16.1 ± 0.6 kcal/mol

reactant: CCP.O=CC1=C(S)C1
product: CC[PH3]SC1=C(C=O)C1
barrier: 18.9 ± 0.7 kcal/mol
reaction energy: 11.3 ± 0.7 kcal/mol

reactant: CCP.O=CC1=C(S)C1
product: CCPC(O)C1=C(S)C1
barrier: 40.2 ± 0.6 kcal/mol
reaction energy: -13.3 ± 0.6 kcal/mol

reactant: C[C@@H]1NCC[C@@H](N)C1=O
product: C=C[C@@H](N)C(=O)[C@H](C)N
barrier: 70.1 ± 0.6 kcal/mol
reaction energy: 15.1 ± 0.6 kcal/mol

reactant: C[C@@H]1NCC[C@@H](N)C1=O
product: CC1=C(O)C(N)CCN1
barrier: 74.5 ± 0.6 kcal/mol
reaction energy: 3.2 ± 0.6 kcal/mol

reactant: C[C@@H]1NCC[C@@H](N)C1=O
product: CC(C=O)NCCC=N
barrier: 90.9 ± 0.7 kcal/mol
reaction energy: 20.9 ± 0.6 kcal/mol

reactant: C[C@@H]1NCC[C@@H](N)C1=O
product: CCNCCC=N.[C-]#[O+]
barrier: 91.8 ± 0.6 kcal/mol
reaction energy: 21.8 ± 0.6 kcal/mol

reactant: C1CNSSC1.Cl[C@@H]1BO[C@H]1Br
product: S=[SH]CC/C=[NH+]\[BH-]1OC(Br)C1Cl
barrier: 52.6 ± 0.9 kcal/mol
reaction energy: 0.3 ± 0.8 kcal/mol

reactant: C=C(C)/C(O)=C(/CC)NCC
product: C=C.C=C(C)C(O)C(=N)CC
barrier: 56.6 ± 0.8 kcal/mol
reaction energy: 14.7 ± 0.8 kcal/mol